Calculated reaction energies (gas phase, no zero-point energy; relative to separate molecules; ±0.7 kcal/mol)

Start: C#CCC1CS1.FB(F)F
- C#CCC(CF)SB(F)F: energy change 9.9 kcal/mol

* * *

Start: C=C(C)C1CS1.FB(F)F
- C[C@](F)(CB(F)F)[C@@H]1CS1: energy change 14.5 kcal/mol
- C[C@](CF)(B(F)F)[C@H]1CS1: energy change 20.7 kcal/mol

* * *

Start: BrC1CS1.FB(F)F
- FCC(Br)SB(F)F: energy change 9.2 kcal/mol

* * *

Start: FB(F)F.O=CC1CS1
- O=CC(CF)SB(F)F: energy change 13.2 kcal/mol
- [OH+]=CC1([B-](F)(F)F)CS1: energy change 13.5 kcal/mol

* * *

Start: FB(F)F.c1csc(C2CS2)c1
- FCC(SB(F)F)c1cccs1: energy change 11.2 kcal/mol

* * *

Start: C=CC1CS1.FB(F)F
- FC[C@H](B(F)F)[C@H]1CS1: energy change 19.8 kcal/mol

* * *

Start: C1=CCC=C1.Clc1ccc(C2CS2)cc1
- Cl[C@]12C=CC([C@H]3CS3)=C[C@H]1[C@H]1C=C[C@@H]2C1: energy change 2.1 kcal/mol

* * *

Start: C1=CCC=C1.N#CC1CS1
- C1=C[C@@H]2C[C@H]1C([C@H]1CS1)=N2: energy change -8.3 kcal/mol
- N=C(C1C=CC=C1)C1CS1: energy change -12.0 kcal/mol
- N#C[C@]1([C@H]2C=CCC2)CS1: energy change -23.4 kcal/mol
- N#C[C@]1([C@@H]2C=CCC2)CS1: energy change -23.0 kcal/mol
- N#C[C@H]1C[C@@H]2C=C[C@@H](C2)S1: energy change -36.1 kcal/mol
- N#C[C@H]1C[C@H]2C=C[C@H](C2)S1: energy change -35.3 kcal/mol
- C(=NC1CC=CC1)=C1CS1: energy change 17.8 kcal/mol
- N#C[C@H]1S[C@H]1[C@H]1C=CCC1: energy change -22.9 kcal/mol
- N#C[C@H]1S[C@@H]1[C@@H]1C=CCC1: energy change -22.9 kcal/mol
- N#C[C@H]1S[C@H]1[C@@H]1C=CCC1: energy change -23.1 kcal/mol